Reactions found by calculation (gas phase, no zero-point energy; products apart; closed-shell steps only; machine-learned potential)

NCC[C:2](C(CN)=[NH:3])=[CH2:1]>>NCC[C:2]1([CH3:1])C(CN)=[N:3]1
broken N3–H4; formed C1–H4, C2–N3
activation energy 3.21 ± 0.09 eV; ΔE = 0.88 ± 0.03 eV

C=C(CCN)[C:1](=[NH:2])[CH2:3]N>>C=C(CCN)[C:1]#[N:2].N[CH3:3]
broken C1–C3, N2–H4; formed C3–H4
activation energy 4.62 ± 0.03 eV; ΔE = 0.34 ± 0.03 eV

C=C(CCN)[C:1](=N)[CH2:2][NH2:3]>>C=C(CCN)[CH:1]=N.[CH2:2]=[NH:3]
broken C1–C2, N3–H4; formed C1–H4
activation energy 4.64 ± 0.03 eV; ΔE = 1.05 ± 0.03 eV

C=C(C)[C@:1]([C@H](C)Cl)([CH3:2])[NH2:3]>>C=C(C)[C:1](C(C)Cl)=[CH2:2].[NH3:3]
broken C1–N3, C2–H4; formed N3–H4
activation energy 3.13 ± 0.03 eV; ΔE = 0.70 ± 0.03 eV

C[C@H](Cl)[C@](C)([C:2](C)=[CH2:1])[NH2:3]>>C[C@H](Cl)[C@]1(C)[C:2](C)([CH3:1])[NH:3]1
broken N3–H4; formed C1–H4, C2–N3
activation energy 3.37 ± 0.09 eV; ΔE = 0.36 ± 0.03 eV

C[C@H](Cl)[C@@](N)([C:2](C)=[CH2:1])[CH3:3]>>C[C@H](Cl)[C@@]1(N)[C:2](C)([CH3:1])[CH2:3]1
broken C3–H4; formed C1–H4, C2–C3
activation energy 3.58 ± 0.03 eV; ΔE = 0.20 ± 0.03 eV

C=C(C)[C@:1]([C@H](C)Cl)([CH3:2])[NH2:3]>>C=C(C)[C:1](C(C)Cl)=[NH:3].[CH4:2]
broken C1–C2, N3–H4; formed C2–H4
activation energy 3.72 ± 0.09 eV; ΔE = 0.55 ± 0.03 eV

C=C(C)[C@:1](C)([NH2:2])[C@H:3](C)Cl>>C=C(C)[C:1](C)=[NH:2].C[CH2:3]Cl
broken C1–C3, N2–H4; formed C3–H4
activation energy 4.35 ± 0.03 eV; ΔE = 0.62 ± 0.03 eV

C=[C:1](C)[C@@:2](C)([C@H](C)Cl)[NH2:3]>>C=[CH:1]C.CC(Cl)[C:2](C)=[NH:3]
broken C1–C2, N3–H4; formed C1–H4
activation energy 4.41 ± 0.03 eV; ΔE = 0.81 ± 0.03 eV

C=C1[C@@H](C)C[C@@H:1]2C[CH2:2][Si@H:3]12>>C=C1C(C)C[CH2:1]C[CH:2]=[SiH:3]1
broken C1–Si3, C2–H4; formed C1–H4
activation energy 3.91 ± 0.03 eV; ΔE = 0.88 ± 0.03 eV